Isomers, calculated energies in kJ/mol (gas phase, no zero-point energy; best shapes found; ±2 kJ/mol)

NC1=CNCP1Cl < N=C1CNCP1Cl < N=C=CNCPCl
0, 11, 146